Easiest reactions found, calculated (gas phase, no zero-point energy; relative to separate molecules; products in contact; closed-shell steps only; from a machine-learned potential)

CC(=O)O.S=C=NCCl
- CC(=O)OC(=S)NCCl: barrier 0.69 ± 0.03 eV   reaction energy -0.36 ± 0.03 eV  (addition)
- CC(=O)O/C(S)=N\CCl: barrier 1.87 ± 0.03 eV   reaction energy 0.22 ± 0.03 eV  (addition)
- CC(=O)N(CCl)C(O)=S: barrier 1.91 ± 0.03 eV   reaction energy -0.51 ± 0.03 eV
- C=C(O)O/C(S)=N\CCl: barrier 1.99 ± 0.03 eV   reaction energy 1.18 ± 0.03 eV  (addition)
- CC(O)(O)C(=S)/N=C\Cl: barrier 2.46 ± 0.03 eV   reaction energy 0.53 ± 0.03 eV  (addition)
- CC(O)OC(=S)/N=C\Cl: barrier 2.50 ± 0.03 eV   reaction energy 0.44 ± 0.03 eV  (addition)
- CC(O)OC(=S)/N=C/Cl: barrier 2.62 ± 0.03 eV   reaction energy 0.49 ± 0.03 eV  (addition)


CC(=O)CCN=C=S.N
- CC(N)(O)CCN=C=S: barrier 1.35 ± 0.03 eV   reaction energy -0.33 ± 0.03 eV  (addition)
- CC(=O)CC/N=C(\N)S: barrier 1.49 ± 0.03 eV   reaction energy -0.17 ± 0.03 eV  (addition)


C=CCCN=C=S.N
- CC(N)CCN=C=S: barrier 2.41 ± 0.02 eV   reaction energy -0.76 ± 0.02 eV  (addition)
- NCCCCN=C=S: barrier 2.47 ± 0.03 eV   reaction energy -0.61 ± 0.02 eV  (addition)


CCN=C=S.N
- CC/N=C(\N)S: barrier 1.53 ± 0.02 eV   reaction energy -0.10 ± 0.02 eV  (addition)
- CC[NH3+].N#C[S-]: barrier 2.77 ± 0.02 eV   reaction energy 0.01 ± 0.02 eV  (substitution at carbon)
- CC/N=C/SN: barrier 2.99 ± 0.02 eV   reaction energy 0.44 ± 0.02 eV  (addition)


Nc1ccccc1.[SiH3]CN=C=S
- NC1=CCC=CC1[SiH2]CN=C=S: barrier 1.90 ± 0.04 eV   reaction energy -0.07 ± 0.04 eV  (addition)
- NC1([SiH2]CN=C=S)C=CCC=C1: barrier 1.96 ± 0.04 eV   reaction energy 0.37 ± 0.04 eV  (addition)
- NC1(C(=S)/N=C\[SiH3])C=CC=CC1: barrier 2.43 ± 0.04 eV   reaction energy 1.32 ± 0.04 eV  (addition)
- NC1=CC=CC(C(=S)/N=C\[SiH3])C1: barrier 2.45 ± 0.04 eV   reaction energy 1.03 ± 0.04 eV  (addition)
- NC1(C(=S)/N=C/[SiH3])C=CC=CC1: barrier 2.47 ± 0.04 eV   reaction energy 1.31 ± 0.04 eV  (addition)
- NC1=CC(C(=S)/N=C\[SiH3])CC=C1: barrier 2.50 ± 0.04 eV   reaction energy 1.08 ± 0.04 eV  (addition)
- N=C1C=CC=CC1N(C=S)C[SiH3]: barrier 2.85 ± 0.04 eV   reaction energy 0.79 ± 0.04 eV  (addition)


CN=C=S.Nc1ccccc1
- CN1C(=S)[C@H]2C=C[C@]1(N)C=C2: barrier 1.65 ± 0.03 eV   reaction energy 0.80 ± 0.03 eV  ([4+2] cycloaddition)
- C=NC(=S)C1CC=CC=C1N: barrier 2.37 ± 0.03 eV   reaction energy 1.11 ± 0.03 eV  (addition)
- C=NC(=S)[C@@H]1C=CC=C[C@H]1N: barrier 2.64 ± 0.03 eV   reaction energy 1.40 ± 0.03 eV  (addition)
- C=NC(=S)C1C=C(N)C=CC1: barrier 2.65 ± 0.03 eV   reaction energy 1.16 ± 0.03 eV  (addition)
- C=NC(=S)C1(N)C=CC=CC1: barrier 2.69 ± 0.03 eV   reaction energy 1.38 ± 0.03 eV  (addition)
- NC1(CN=C=S)C=CCC=C1: barrier 2.77 ± 0.03 eV   reaction energy 0.47 ± 0.03 eV  (addition)
- NC1=CCC=CC1CN=C=S: barrier 3.06 ± 0.03 eV   reaction energy 0.40 ± 0.03 eV  (addition)
- N[C@H]1C=C[C@H](CN=C=S)C=C1: barrier 3.26 ± 0.03 eV   reaction energy 0.65 ± 0.03 eV  (addition)